Computed reactions, easiest found (gas phase, electronic energies; reactants and products apart; closed-shell steps only)

Reactions of F[C@H]1[C@H]2CN12

| product | barrier (kJ/mol) | reaction energy (kJ/mol) |
|---|---|---|
| C=C/N=C/F | 137 ± 2 | -129 ± 1 |

Reactions of CC(=N)C(=C=O)/C=C\OC=S

| product | barrier (kJ/mol) | reaction energy (kJ/mol) |
|---|---|---|
| CC(=N)C1=C[C@H]2O[C@H]2SC1=O | 121 ± 3 | -26 ± 3 |
| CC(=N)C1=CC=[O+]C([S-])C1=O | 183 ± 9 | 108 ± 9 |
| CC#N.O=C=C/C=C\OC=S | 328 ± 3 | 41 ± 3 |

Reactions of CO/C=C/NO.NOC1CNC1

| product | barrier (kJ/mol) | reaction energy (kJ/mol) |
|---|---|---|
| CO/C=C/[NH2+][O-].NOC1CNC1 | 295 ± 4 | 99 ± 4 |